Calculated reaction energies (gas phase, electronic energies; products apart; ±0.4 kcal/mol)

**CC(=O)C1C=N1**
- CC(=O)CC#N: ΔE = -40.7 kcal/mol
- [C-]#[N+]CC(C)=O: ΔE = -17.4 kcal/mol
- [C-]#[N+]/C=C(/C)O: ΔE = -13.9 kcal/mol
- C=C(O)C1C=N1: ΔE = 11.8 kcal/mol  ([1,3] hydrogen shift)
- C/C(O)=C1C=N/1: ΔE = 25.7 kcal/mol  ([1,3] hydrogen shift)

* * *

**NC1C=N1**
- N=CC=N: ΔE = -24.3 kcal/mol
- C#N.[CH]N: ΔE = 24.1 kcal/mol  (retro-[2+1] cycloaddition)
- N=C[C]N: ΔE = 9.6 kcal/mol
- N#CC=N.[H][H]: ΔE = -3.6 kcal/mol  (loss of hydrogen)
- N1[C@H]2N[C@@H]12: ΔE = 33.0 kcal/mol